Computed reactions, easiest found (gas phase, electronic energies; products apart; closed-shell steps only; from a machine-learned potential)

From CSC1=N[C@@H](N)C(=O)[C@@H](C)C1
→ CSC(=N)CC(C)C(=O)C=N: barrier 60.2 ± 0.8 kcal/mol   ΔE = +13.1 ± 0.8 kcal/mol
From O=C=C=C(N=O)N1CC1
→ O=C=C1CCN=C1N=O: barrier 41.8 ± 0.7 kcal/mol   ΔE = -45.5 ± 0.6 kcal/mol
→ C=[N+]1CON=C1C#C[O-]: barrier 48.7 ± 2.1 kcal/mol   ΔE = -8.9 ± 0.7 kcal/mol
→ C1=NC1.O=CC#CN=O: barrier 73.9 ± 0.8 kcal/mol   ΔE = +52.5 ± 0.6 kcal/mol
From O=C=C([SiH3])C(O)(Br)CO
→ Br.O=C1OCC(O)=C1[SiH3]: barrier 11.8 ± 0.6 kcal/mol   ΔE = -10.6 ± 0.6 kcal/mol
→ Br.O=C=C([SiH3])C(=O)CO: barrier 14.8 ± 0.6 kcal/mol   ΔE = +4.6 ± 0.7 kcal/mol
→ Br.O=C=C=C(CO)O[SiH3]: barrier 42.1 ± 0.6 kcal/mol   ΔE = +18.4 ± 0.7 kcal/mol
→ O=C=C1[SiH2]OCC1(O)Br.[H][H]: barrier 45.5 ± 0.6 kcal/mol   ΔE = -4.8 ± 0.6 kcal/mol
→ O=C(O)/C([SiH3])=C(/Br)CO: barrier 47.1 ± 0.6 kcal/mol   ΔE = -9.2 ± 0.6 kcal/mol
→ OC1=C([SiH3])C(O)(Br)CO1: barrier 50.8 ± 0.7 kcal/mol   ΔE = -3.7 ± 0.7 kcal/mol
→ O=C(Br)CO.OC#C[SiH3]: barrier 54.5 ± 0.7 kcal/mol   ΔE = +41.1 ± 0.6 kcal/mol